Easiest computed reactions found for CC(=O)C(=O)O, by partner (gas phase, no zero-point energy; relative to separate molecules; ±0.6 kcal/mol)

methylborane: CBOC(C)C(=O)O, barrier 4.0 kcal/mol, ΔE -56.1 kcal/mol
formonitrile oxide: CC1(C(=O)O)OC=NO1, barrier 14.8 kcal/mol, ΔE -32.2 kcal/mol
1-methoxybutadiene: CO[C@H]1C=CC[C@](C)(C(=O)O)O1, barrier 18.6 kcal/mol, ΔE -24.6 kcal/mol
phenol: C[C@](O)(C(=O)O)[C@H]1C=CC=CC1=O, barrier 25.2 kcal/mol, ΔE +4.5 kcal/mol
dimethylamine: CN(C)C(C)(O)C(=O)O, barrier 26.0 kcal/mol, ΔE -11.8 kcal/mol
hydrazine: CC(O)(NN)C(=O)O, barrier 26.8 kcal/mol, ΔE -14.5 kcal/mol
phosphine: CC(O)(P)C(=O)O, barrier 45.4 kcal/mol, ΔE -14.0 kcal/mol